Calculated relative energies of isomers, eV (gas phase, no zero-point energy; best shapes found; machine-learned potential)

| isomer | energy |
|---|---|
| CC(C#N)C(=C=O)C=O | 0.00 |
| N#CC1CC(=O)/C1=C\O | 0.24 ± 0.03 |
| C=C(O)/C(C=O)=C/C#N | 0.33 ± 0.03 |
| N#CC1CC(O)=C1C=O | 0.38 ± 0.03 |
| N=C=CCC(O)=C=C=O | 1.68 ± 0.03 |
| N#C[C@@]12C[C@]1(O)/C2=C/O | 2.38 ± 0.03 |

---

| isomer | energy |
|---|---|
| C/C(F)=C\C(=C=O)N=O | 0.00 |
| O=C1/C(=N/O)[C@@H]2C[C@]12F | 0.30 ± 0.09 |
| CC1(F)C=C(N=O)C1=O | 0.50 ± 0.09 |

---

| isomer | energy |
|---|---|
| CC1(C)N=NC=C1C=N | 0.00 |
| CC1(C)NN=CC1=C=N | 0.24 ± 0.03 |
| CC1(C)NN=CC12C=N2 | 1.03 ± 0.03 |
| C=C(C)C(=C=N)CN=N | 1.21 ± 0.03 |
| C=C(C)N/N=C\C#CN | 1.44 ± 0.03 |

---

| isomer | energy |
|---|---|
| C/C=C/c1cc(=S)so1 | 0.00 |
| C/C=C/C(=O)C=C1SS1 | 0.44 ± 0.03 |
| C=C/C=C1/CC(=S)SO1 | 0.71 ± 0.03 |
| C=C/C=C1\CC(=S)SO1 | 0.74 ± 0.03 |
| C[C@@H]1C=C2OSC(=S)[C@H]21 | 1.63 ± 0.03 |
| CC=C=C1C=C(S)SO1 | 1.70 ± 0.03 |
| C/C=C/C1(C=C=S)OS1 | 2.06 ± 0.03 |

---

| isomer | energy |
|---|---|
| CP1N=CCC1O | 0.00 |
| CC=[N+]=P(C)=C[O-] | 0.39 ± 0.02 |
| [C-]#[N+]P(C)C(C)O | 0.54 ± 0.02 |
| CP/N=C\CC=O | 0.64 ± 0.02 |
| C/P=N\CCC=O | 0.70 ± 0.02 |
| CP1N[C@@H]2C[C@H]1O2 | 0.93 ± 0.02 |

---

| isomer | energy |
|---|---|
| C=C1OC(=N)C(=C)C1O | 0.00 |
| C=C=COC(=C)C(N)=O | 0.80 ± 0.03 |
| C=C1C/C(=C\[O-])OC1=[NH2+] | 1.27 ± 0.09 |
| C=C=C1NC(O)C(=C)O1 | 1.30 ± 0.03 |
| C=C=C(N)OC(=C)C=O | 1.65 ± 0.03 |